Calculated start, saddle point and product (electronic energies, gas phase; machine-learned potential, ±0.7 kcal/mol)

C[C@]1(N)C[C@H](CC=O)C1=S → C[C@]1(N)CC2=C1S[C@H](O)C2

Start (Å)
C -1.447 -1.485 1.524
C -1.161 -0.506 0.408
N -2.335 0.143 -0.165
C -0.216 -0.955 -0.742
C 0.494 0.424 -0.673
C 1.997 0.530 -0.770
C 2.488 1.954 -0.832
O 1.800 2.892 -1.144
C -0.126 0.583 0.697
S 0.312 1.347 2.040
H -2.090 -2.288 1.159
H -0.530 -1.924 1.914
H -1.955 -0.978 2.345
H -2.824 0.659 0.556
H -2.977 -0.557 -0.517
H -0.699 -1.209 -1.682
H 0.440 -1.763 -0.420
H 0.015 1.126 -1.356
H 2.485 0.024 0.067
H 2.356 0.041 -1.683
H 3.558 2.097 -0.605

Saddle point (Å), 44 kcal/mol above the start
C -1.439 -1.508 1.365
C -1.144 -0.491 0.276
N -2.288 0.290 -0.166
C -0.290 -1.040 -0.925
C 0.724 0.038 -0.558
C 2.192 0.382 -0.589
C 2.114 1.882 -0.482
O 1.179 2.399 -1.143
C 0.050 0.411 0.601
S 0.575 1.453 1.782
H -2.185 -2.224 1.016
H -0.540 -2.055 1.648
H -1.824 -1.001 2.250
H -2.564 0.928 0.574
H -3.079 -0.318 -0.341
H -0.767 -0.954 -1.899
H 0.045 -2.066 -0.759
H 0.507 1.407 -1.154
H 2.763 -0.047 0.234
H 2.674 0.149 -1.542
H 2.884 2.522 -0.067

Product (Å), 6 kcal/mol from the start
C -1.384 -1.565 1.482
C -1.151 -0.646 0.294
N -2.357 -0.030 -0.242
C -0.246 -1.263 -0.846
C 0.744 -0.165 -0.501
C 2.065 0.490 -0.716
C 1.898 1.888 -0.066
O 1.528 2.861 -1.004
C -0.018 0.357 0.455
S 0.615 1.759 1.281
H -2.062 -2.373 1.205
H -0.449 -2.001 1.831
H -1.834 -1.010 2.305
H -2.749 0.606 0.443
H -3.061 -0.737 -0.417
H -0.707 -1.192 -1.831
H 0.083 -2.286 -0.655
H 0.642 2.646 -1.314
H 2.865 -0.067 -0.222
H 2.347 0.641 -1.757
H 2.817 2.242 0.393

Changing bonds at start, saddle and product (Å; atoms numbered as listed): C5-H18 1.09, 1.51, 2.93; C7-S10 3.65, 2.77, 1.87; O8-H18 2.52, 1.20, 0.96